Computed reactions and barriers (gas phase, no zero-point energy; relative to separate molecules; products apart, ions in contact; closed-shell steps only)

reactant: CN(C)[CH:4]=[CH2:3].ClCCC([CH3:1])=[O:2]
product: CN(C)[CH:4]([O:2]C(CCCl)=[CH2:1])[CH3:3]
bonds: broken C1–H5; formed O2–C4, H5–C3
reaction energy: -23 ± 3 kJ/mol
barrier: 130 ± 3 kJ/mol

reactant: C=C[N:4](C)C.CC(=O)[CH2:3][CH2:1][Cl:2]
product: C=C[NH+:4](C)C.CC(=O)[CH:3]=[CH2:1].[Cl-:2]
bonds: broken C1–Cl2, C3–H5; formed H5–N4
reaction energy: 3 ± 3 kJ/mol
barrier: 226 ± 3 kJ/mol

* * *

reactant: CN(C)[CH:5]=[CH2:4].F[CH2:3][CH2:1][Cl:2]
product: CN(C)[CH:5]([Cl:2])[CH3:4].F[CH:3]=[CH2:1]
bonds: broken C1–Cl2, C3–H6; formed Cl2–C5, H6–C4
reaction energy: -15 ± 3 kJ/mol
barrier: 256 ± 3 kJ/mol

reactant: CN(C)[CH:4]=[CH2:3].FC[CH2:1][Cl:2]
product: CN(C)[CH:4]([Cl:2])[CH2:3][CH2:1]CF
bonds: broken C1–Cl2; formed C1–C3, Cl2–C4
reaction energy: -116 ± 3 kJ/mol
barrier: 265 ± 3 kJ/mol

reactant: C[N:3](C)C=[CH2:2].F[CH2:1]CCl
product: C[NH+:3](C)[CH-][CH2:2][CH:1](F)CCl
bonds: broken C1–H4; formed C1–C2, H4–N3
reaction energy: 134 ± 3 kJ/mol
barrier: 317 ± 3 kJ/mol

reactant: CN(C)[CH:3]=[CH2:2].F[CH2:1]CCl
product: CN(C)[CH2:3][CH2:2][CH:1](F)CCl
bonds: broken C1–H4; formed C1–C2, H4–C3
reaction energy: -96 ± 3 kJ/mol
barrier: 398 ± 3 kJ/mol

* * *

reactant: CN(C)[CH:3]=[CH2:2].Cl[CH2:1]C1CC1
product: CN(C)[C@H:3]([C@@H:1](Cl)C1CC1)[CH3:2]
bonds: broken C1–H4; formed C1–C3, H4–C2
reaction energy: -80 ± 3 kJ/mol
barrier: 258 ± 3 kJ/mol

reactant: CN(C)[CH:3]=[CH2:2].Cl[CH2:1]C1CC1
product: CN(C)[C@@H:3]([C@@H:1](Cl)C1CC1)[CH3:2]
bonds: broken C1–H4; formed C1–C3, H4–C2
reaction energy: -80 ± 3 kJ/mol
barrier: 282 ± 3 kJ/mol

reactant: C=[CH:3]N(C)C.ClCC1[CH2:1][CH2:2]1
product: C=[C:3](N(C)C)[CH2:2]C(CCl)[CH3:1]
bonds: broken C1–C2, C3–H4; formed C1–H4, C2–C3
reaction energy: -139 ± 3 kJ/mol
barrier: 308 ± 9 kJ/mol